[R]C(N)(O)CCCO (loss of ammonia): calculated barriers for 6 substituents R (gas phase, no zero-point energy; products apart; lowest routes found; machine-learned potential, ±3 kJ/mol)

R = ethynyl: C#CC(N)(O)CCCO → C#CC(=O)CCCO.N

R,barrier / kJ/mol,reaction energy / kJ/mol
tert-butyl,150,+19
bromo,161,+25
ethynyl,172,+29
isopropyl,177,+20
H,178,+37
dihydroxyboryl,191,+32